Computed activation energies (gas phase, no zero-point energy; relative to separate molecules; closed-shell steps only)

Reactions of C=C1[C@@H](N)CC[C@@]1(O)F

| product | barrier (kJ/mol) |
|---|---|
| C=C1C(=O)CCC1N.F | 154 ± 3 |
| C[C@]12O[C@@]1(F)CC[C@@H]2N | 265 ± 3 |
| C=C1C=CCC1(O)F.N | 307 ± 3 |
| NC1CCC(F)=C1CO | 320 ± 3 |
| C=C(C(=O)F)C(N)CC | 348 ± 3 |


Reactions of C=CNONC.Cn1ocnc1=S

| product | barrier (kJ/mol) |
|---|---|
| CNO/N=C\CSC1N=CON1C | 161 ± 4 |


Reactions of CC12OCP1O2.ClC1CC=NC1

| product | barrier (kJ/mol) |
|---|---|
| CC(=O)OCP1[C@@H]2C[C@@H](Cl)CN21 | 57 ± 4 |


Reactions of CN1CC(Cl)=C1N=S

| product | barrier (kJ/mol) |
|---|---|
| C=C(Cl)/C(N=S)=N/C | 140 ± 9 |
| C=C(Cl)C12N=S1N2C | 165 ± 9 |
| C[N+]1=CC(Cl)/C1=N/[S-] | 183 ± 9 |
| CN1C=C(Cl)/C1=N/S | 249 ± 9 |


Reactions of O/N=C\[C@H]1[C@H]2C[C@@H]12

| product | barrier (kJ/mol) |
|---|---|
| O=N/C=C\C1CC1 | 159 ± 2 |


Reactions of C=C(C)C1=[N+](C)[BH2-]C=C1OC

| product | barrier (kJ/mol) |
|---|---|
| C=[N+]1[BH2-]C=C(OC)C1=C(C)C | 183 ± 3 |
| C=C(C)C1=C(OC)C[BH2-][N+]1=C | 309 ± 3 |


Reactions of CC1CC(ON)=C([SiH3])N1O

| product | barrier (kJ/mol) |
|---|---|
| C[C@@H]1C[C@](O)(ON)C([SiH3])=N1 | 152 ± 3 |
| C[C@@H]1C[C@H](ON)C([SiH2]O)=N1 | 154 ± 3 |
| CC1C=C(ON)C([SiH3])=N1.O | 160 ± 3 |
| CC1=NC([SiH3])=C(ON)C1.O | 184 ± 3 |
| C=C(ON)/C([SiH3])=N\C(C)O | 292 ± 3 |


Reactions of CS[C@@H]1C[C@H](C)[C@@H](N)[C@@H]1Cl

| product | barrier (kJ/mol) |
|---|---|
| CS[C@@]1(Cl)C[C@H](C)[C@@H](N)C1 | 253 ± 3 |
| CS[C@@H](CCl)C[C@H](C)C=N | 405 ± 3 |
| CCC[C@@H](SC)[C@@H](Cl)C=N | 417 ± 3 |